Isomers by computed energy, kJ/mol (electronic energies, gas phase; best shapes found; ±4 kJ/mol)

| isomer | energy |
|---|---|
| CSC(=O)Cc1ccc(N)cc1 | 0 |
| CSC(C=O)c1ccc(N)cc1 | 53 |
| CSC(=O)CC1=CCC(=N)C=C1 | 112 |

| isomer | energy |
|---|---|
| CCC(C)(O)CC(=O)CBr | 0 |
| CCC(C)(O)C/C(O)=C\Br | 50 |
| CCC(C)(O)/C=C(/O)CBr | 57 |